Loss of methanol: 10 computed examples (gas phase, electronic energies; products apart; closed-shell steps only; machine-learned potential)

(barrier, reaction energy; eV)
CON1C=C(F)CC1 → CO.FC1=CN=CC1: 1.64 ± 0.09, -0.93 ± 0.02
C=C/C(N)=C(/CBr)OC → C=CC(N)=C=CBr.CO: 3.27 ± 0.03, +1.41 ± 0.03
CC/C=C\C(C)(F)OC → C/C=C/C=C(\C)F.CO: 3.64 ± 0.03, +0.81 ± 0.03
COC1CC(N)=C1N → CO.N=C1CC=C1N: 2.90 ± 0.03, +0.50 ± 0.02
CO[C@](C)(O)[C@@H](C)P → CC(=O)C(C)P.CO: 1.96 ± 0.02, +0.46 ± 0.02
CN[C@]1(OC)/C(=C/O)[C@H]1C → C/N=C1\C(=C\O)C1C.CO: 2.66 ± 0.03, +0.87 ± 0.03
C=C(CNOC)CC(N)S → C=C(C=N)CC(N)S.CO: 2.58 ± 0.03, -1.02 ± 0.03
CNNCC(C)OC → C=CCNNC.CO: 3.09 ± 0.02, +0.86 ± 0.02
CC=C=C=CC(NC)OC → CC=C=C=C/C=N\C.CO: 2.20 ± 0.03, +0.54 ± 0.03
COCC#CC(C)C(F)(Cl)Cl → C=C=C=C(C)C(F)(Cl)Cl.CO: 2.98 ± 0.03, +1.01 ± 0.03